Easiest reactions found, calculated (electronic energies, gas phase; reactants and products apart; closed-shell steps only)

reactant: CC1(C(=O)Cl)C(=O)CC1=S
product: C/C(C(=S)C=C=O)=C(/O)Cl
barrier: 1.51 ± 0.03 eV
reaction energy: +0.05 ± 0.03 eV

reactant: ClCCCCl.OC1=[C-][O+]=C=C1P
product: OC1=C(P)[C]OC1C(CCl)CCl
barrier: 0.34 ± 0.09 eV
reaction energy: -3.61 ± 0.09 eV

reactant: ClCCCCl.OC1=[C-][O+]=C=C1P
product: OC1=C(P)[C]O[C@@H]1[C@H](Cl)CCCl
barrier: 0.59 ± 0.09 eV
reaction energy: -3.59 ± 0.09 eV

reactant: CC1(CO)CSCN1
product: C=NC(C)(CO)CS
barrier: 2.27 ± 0.02 eV
reaction energy: +0.80 ± 0.03 eV

reactant: CC1(CO)CSCN1
product: C=C(CO)CSCN
barrier: 3.13 ± 0.02 eV
reaction energy: +0.89 ± 0.02 eV

reactant: CC1(CO)CSCN1
product: CSC/N=C(\C)CO
barrier: 3.34 ± 0.03 eV
reaction energy: +0.55 ± 0.02 eV

reactant: CC1(CO)CSCN1
product: C=O.CC1CSCN1
barrier: 4.59 ± 0.03 eV
reaction energy: +0.99 ± 0.02 eV

reactant: CC1(PN)CC1
product: CC/C(C)=P/N
barrier: 2.51 ± 0.09 eV
reaction energy: -0.44 ± 0.02 eV

reactant: CC1(PN)CC1
product: CCC(C)=[PH]=N
barrier: 3.00 ± 0.02 eV
reaction energy: +0.78 ± 0.02 eV

reactant: CC1(PN)CC1
product: CC1=CC1.NP
barrier: 3.22 ± 0.02 eV
reaction energy: +2.33 ± 0.02 eV

reactant: CC1(PN)CC1
product: C=C(CC)PN
barrier: 3.32 ± 0.09 eV
reaction energy: -0.20 ± 0.02 eV

reactant: CC1(PN)CC1
product: CC1(N)CCP1
barrier: 3.57 ± 0.02 eV
reaction energy: +0.03 ± 0.02 eV

reactant: CC1(PN)CC1
product: CC1(P=N)CC1.[H][H]
barrier: 3.79 ± 0.02 eV
reaction energy: +1.44 ± 0.02 eV

reactant: CC1(PN)CC1
product: C.NP=C1CC1
barrier: 4.23 ± 0.09 eV
reaction energy: +1.08 ± 0.02 eV

reactant: C=CC(C)O/C(N)=C/C(=C)C
product: C=C(C)C(C/C=C/C)C(N)=O
barrier: 0.86 ± 0.03 eV
reaction energy: -1.32 ± 0.03 eV

reactant: CC(C)(C#CF)CO
product: C=O.CC(C)=C=CF
barrier: 1.85 ± 0.02 eV
reaction energy: +0.23 ± 0.02 eV

reactant: CC(C)(C#CF)CO
product: CC(C)=C=C(F)CO
barrier: 3.00 ± 0.02 eV
reaction energy: -0.72 ± 0.02 eV

reactant: CC(C)(C#CF)CO
product: C=O.CC(C)C#CF
barrier: 4.09 ± 0.02 eV
reaction energy: +0.91 ± 0.02 eV

reactant: O=C1CCO[C@@]12C[C@H](F)O2
product: C=C1OCCC1=O.O=CF
barrier: 1.70 ± 0.03 eV
reaction energy: +0.16 ± 0.03 eV

reactant: O=C1CCO[C@@]12C[C@H](F)O2
product: C=CF.O=C1CCOC1=O
barrier: 2.63 ± 0.03 eV
reaction energy: +0.44 ± 0.03 eV

reactant: O=C1CCO[C@@]12C[C@H](F)O2
product: [O-]C1=CC[OH+][C@@]12C[C@H](F)O2
barrier: 3.23 ± 0.03 eV
reaction energy: +2.72 ± 0.03 eV

reactant: O=C1CCO[C@@]12C[C@H](F)O2
product: OC1=CCO[C@@]12C[C@H](F)O2
barrier: 3.35 ± 0.03 eV
reaction energy: +0.39 ± 0.03 eV

reactant: C#CC(N)(O)C(C)C
product: C#CC(=O)C(C)C.N
barrier: 1.73 ± 0.02 eV
reaction energy: +0.31 ± 0.02 eV

reactant: C#CC(N)(O)C(C)C
product: C#C.CC(C)C(N)=O
barrier: 2.25 ± 0.02 eV
reaction energy: -0.09 ± 0.02 eV

reactant: C#CC(N)(O)C(C)C
product: C#CC(=N)C(C)C.O
barrier: 2.27 ± 0.02 eV
reaction energy: +0.38 ± 0.02 eV

reactant: C#CC(N)(O)C(C)C
product: C#CC(N)=C(C)C.O
barrier: 2.59 ± 0.02 eV
reaction energy: +0.41 ± 0.02 eV

reactant: C#CC(N)(O)C(C)C
product: C#C.CC(C)C(=N)O
barrier: 2.62 ± 0.03 eV
reaction energy: +0.40 ± 0.02 eV

reactant: C#CC(N)(O)C(C)C
product: CC(C)C(N)=C=CO
barrier: 2.63 ± 0.02 eV
reaction energy: -0.08 ± 0.02 eV

reactant: C#CC(N)(O)C(C)C
product: C=C=C(N)O.C=CC
barrier: 2.69 ± 0.02 eV
reaction energy: +1.08 ± 0.02 eV

reactant: C#CC(N)(O)C(C)C
product: C=C1OC1(N)C(C)C
barrier: 3.26 ± 0.02 eV
reaction energy: -0.10 ± 0.02 eV